Lowest calculated barriers found (electronic energies, gas phase; products apart; closed-shell steps only)

product, reaction energy, barrier (kJ/mol)

Start: C=CCC(C)(Br)N=C=CC
C/C=C/N=C(/C)Br.C=C=C	93 ± 3	263 ± 3
C=CCC(=C\C)/N=C(/C)Br	-45 ± 3	288 ± 9

* * *

Start: C=C(/C=N/C)N=C(C)C
C=C(C)[N-]C(=C)/C=[NH+]/C	127 ± 3	165 ± 3
C=C(C)/N=C(C)/C=N/C	0 ± 3	169 ± 3
CC(C)=NC1=CN(C)C1	86 ± 3	225 ± 3
C=C(C#[N+]C)[N-]C(C)C	211 ± 3	275 ± 3